Isomers, calculated energies in kcal/mol (electronic energies, gas phase; best shapes found; from a machine-learned potential, ±0.6 kcal/mol)

| isomer | energy |
|---|---|
| N=C/C=C/C(F)(F)F | 0.0 |
| N=C/C=C\C(F)(F)F | 2.4 |
| NC=C=CC(F)(F)F | 17.3 |
| N/C=C1\C(F)C1(F)F | 41.4 |
| FC(F)(F)C1[C-]=C[NH2+]1 | 79.1 |